Calculated relative energies of isomers, kcal/mol (gas phase, electronic energies; best shapes found; machine-learned potential)

| isomer | energy |
|---|---|
| CC[C@]1(C)S[C@]1(C)CO | 0.0 |
| CC[C@]1(C)S[C@@]1(C)CO | 0.9 ± 0.7 |
| C/C=C(\C)C(C)(S)CO | 5.4 ± 0.6 |

| isomer | energy |
|---|---|
| C[C@]12C[C@H](CCN1)CN2 | 0.0 |
| CC1=NCC(C)CCN1 | 3.3 ± 0.6 |
| CC1=NCCC(CN)C1 | 4.0 ± 0.6 |
| CC1=NCC(CCN)C1 | 5.2 ± 0.6 |
| C=C1CC(CN)CCN1 | 9.3 ± 0.6 |

| isomer | energy |
|---|---|
| CC(C)(C)C=N | 0.0 |
| CNC=C(C)C | 10.1 ± 0.4 |
| CC1(C)CC1N | 12.3 ± 0.4 |

| isomer | energy |
|---|---|
| C=C[C@H]1N[C@@H](C)S[C@@H]1C | 0.0 |
| C=CS[C@H](C)[C@H](N)C=C | 19.0 ± 0.7 |
| [CH-]=C[SH+]C(C)C(N)C=C | 103.0 ± 0.7 |

| isomer | energy |
|---|---|
| CC1=CC(C)=C(C)CC1 | 0.0 |
| CC1=CCC(C)C(C)=C1 | 0.3 ± 0.4 |
| C=C1C=C(C)C(C)CC1 | 0.5 ± 0.4 |
| CC1=C[C@H](C)[C@@H]2C[C@]12C | 12.8 ± 0.4 |
| C=C1[C@H]2[C@H](C)CC[C@@]12C | 25.1 ± 0.4 |

| isomer | energy |
|---|---|
| C[C@@H](OC(=O)F)[C@H](O)[C@H](C)O | 0.0 |
| C[C@H]1O[C@](O)(F)C[C@H](O)[C@H]1O | 0.8 ± 0.8 |
| C[C@@H](O)[C@H](O)[C@@H](O)CC(=O)F | 4.4 ± 0.8 |
| C/C=C(/O)C(O)CC(O)(O)F | 11.1 ± 0.8 |
| C=C[C@H](O)[C@@H](O)CC(O)(O)F | 11.9 ± 0.8 |
| C[C@@H](O[C@](C)(O)F)[C@H](O)C=O | 12.0 ± 0.8 |
| C[C@@H](O)[C@H](O)[C@@H](O)/C=C(\O)F | 26.6 ± 0.8 |

| isomer | energy |
|---|---|
| CC(=O)NCCC(C)S | 0.0 |
| C[C@H]1CCN[C@](C)(O)S1 | 6.8 ± 0.6 |
| CC(=O)SC(C)CCN | 7.5 ± 0.7 |
| C/C(O)=N/CCC(C)S | 14.0 ± 0.6 |

| isomer | energy |
|---|---|
| CN1CCC(C=N)=C=C1O | 0.0 |
| CN1CCC2=CNC2=C1O | 7.5 ± 0.7 |
| CN1CCC2=C[NH2+]C2=C1[O-] | 10.6 ± 0.7 |
| OC12CN1CCC1=C2NC1 | 13.1 ± 0.7 |
| C[NH+]1CCC2=CNC2=C1[O-] | 17.3 ± 0.7 |
| C[N+]1=C(O)C2[N-]C=C2CC1 | 26.3 ± 0.7 |
| C[N+]1=C(O)C2=C(CC1)C[N-]2 | 27.3 ± 0.7 |
| CN1CCC2=CN=C2C1O | 32.9 ± 0.7 |

| isomer | energy |
|---|---|
| NNCNC=O | 0.0 |
| NCNNC=O | 2.3 ± 0.4 |
| OC1NCNN1 | 8.6 ± 0.4 |
| NNC/N=C/O | 12.7 ± 0.4 |
| NNC/N=C\O | 16.2 ± 0.4 |
| C=NC(O)NN | 20.1 ± 0.4 |

| isomer | energy |
|---|---|
| CS/C=C1/OCC1(N)C1CC1 | 0.0 |
| CSC#CC(N)(CO)C1CC1 | 7.6 ± 0.8 |
| CS/C=C1/NC1(CO)C1CC1 | 12.7 ± 0.8 |